Computed reactions, easiest found (gas phase, electronic energies; products apart; closed-shell steps only)

reaction, barrier, reaction energy (kJ/mol)
S=C1CC2(CC2)C1 >> SC1=CC2(CC2)C1  228 ± 2  25 ± 2
S=C1CC2(CC2)C1 >> C=C1CCC(=S)C1  246 ± 3  -121 ± 2
S=C1CC2(CC2)C1 >> C=C1CSC(=C)C1  262 ± 2  -114 ± 2
S=C1CC2(CC2)C1 >> CCC1=CC(=S)C1  309 ± 2  -50 ± 2
S=C1CC2(CC2)C1 >> C1C[C@@]23C[C@]2(C3)S1  328 ± 9  13 ± 2
C[C@@]1(F)ONCC[C@]1(C)N >> C=C1ONCCC1(C)N.F  217 ± 3  99 ± 3
C[C@@]1(F)ONCC[C@]1(C)N >> CC1=CCNOC1(C)F.N  314 ± 3  59 ± 3
C[C@@]1(F)ONCC[C@]1(C)N >> C=C(F)C(C)(N)CCNO  321 ± 3  85 ± 3
C[C@@]1(F)ONCC[C@]1(C)N >> CC(=N)CCNOC(C)F  427 ± 3  75 ± 3
C[C@@]1(F)ONCC[C@]1(C)N >> CCNOC(C)(F)C(C)=N  433 ± 3  49 ± 3
C[C@@]1(F)ONCC[C@]1(C)N >> C=NOC(C)(F)C(C)(C)N  473 ± 3  33 ± 3
C/C=C(C)\C(=C\C)OC >> C=C/C(C)=C(/CC)OC  250 ± 2  0 ± 2
C/C=C(C)\C(=C\C)OC >> C=O.CC=C=C(C)CC  251 ± 2  97 ± 2
C/C=C(C)\C(=C\C)OC >> CC/C(OC)=C1\CC1C  305 ± 9  62 ± 2
C/C=C(C)\C(=C\C)OC >> C/C=C(/C)C(=O)C(C)C  317 ± 2  -98 ± 2